Easiest reactions found, calculated (gas phase, no zero-point energy; products apart; closed-shell steps only; from a machine-learned potential)

reactant: CCC(NCOC)N(C)C
product: CC/C=N\COC.CNC
barrier: 54.0 ± 0.7 kcal/mol
reaction energy: 19.4 ± 0.7 kcal/mol

reactant: CCC(NCOC)N(C)C
product: C=NC.CC[CH-][NH2+]COC
barrier: 88.8 ± 0.7 kcal/mol
reaction energy: 82.3 ± 0.7 kcal/mol

reactant: CCC(NCOC)N(C)C
product: C.CCC(NC=O)N(C)C
barrier: 90.8 ± 2.1 kcal/mol
reaction energy: -20.3 ± 0.7 kcal/mol

reactant: CS/C(CCl)=C(\C)C#N
product: C=C(C#N)C(=C)SC.Cl
barrier: 61.5 ± 0.6 kcal/mol
reaction energy: 19.0 ± 0.6 kcal/mol

reactant: CS/C(CCl)=C(\C)C#N
product: C=C(SC)C(C)=C=NCl
barrier: 65.5 ± 2.1 kcal/mol
reaction energy: 50.3 ± 0.6 kcal/mol

reactant: CC1C=NC(F)=C=N1
product: C#N.C/C=N\C#CF
barrier: 38.1 ± 2.1 kcal/mol
reaction energy: 12.8 ± 2.1 kcal/mol

reactant: CC(P)(Cl)/C=C/O
product: C/C(P)=C\C=O.Cl
barrier: 37.2 ± 0.5 kcal/mol
reaction energy: 7.1 ± 0.5 kcal/mol

reactant: CC(P)(Cl)/C=C/O
product: CC(=P)/C=C/O.Cl
barrier: 38.2 ± 0.5 kcal/mol
reaction energy: 9.3 ± 0.5 kcal/mol

reactant: CC(P)(Cl)/C=C/O
product: C[C@@]1(Cl)P[C@H]1CO
barrier: 59.3 ± 0.5 kcal/mol
reaction energy: 0.6 ± 0.5 kcal/mol

reactant: C=C(OCS)C(=O)CCC
product: C=S.CCCC(=O)C(C)=O
barrier: 33.0 ± 0.7 kcal/mol
reaction energy: 8.2 ± 0.7 kcal/mol

reactant: C=C(OCS)C(=O)CCC
product: C=C1OCSC1(O)CCC
barrier: 38.2 ± 0.7 kcal/mol
reaction energy: -4.8 ± 0.7 kcal/mol

reactant: C=C(OCS)C(=O)CCC
product: CCC/C(O)=C1\CSCO1
barrier: 44.7 ± 0.7 kcal/mol
reaction energy: -5.4 ± 0.7 kcal/mol

reactant: C=C(OCS)C(=O)CCC
product: C=C(O)C(=O)CCC.C=S
barrier: 46.4 ± 0.7 kcal/mol
reaction energy: 12.2 ± 0.7 kcal/mol

reactant: C=C(OCS)C(=O)CCC
product: CCC/C(O)=C1/CSCO1
barrier: 48.4 ± 0.7 kcal/mol
reaction energy: -2.3 ± 0.7 kcal/mol

reactant: C=C(OCS)C(=O)CCC
product: C[C@@H]1CC(=O)[C@]1(C)OCS
barrier: 63.5 ± 2.1 kcal/mol
reaction energy: 4.4 ± 0.7 kcal/mol

reactant: C=C(OCS)C(=O)CCC
product: CCCC(=O)C1CSCO1
barrier: 63.6 ± 0.7 kcal/mol
reaction energy: -13.2 ± 0.7 kcal/mol

reactant: C=C(OCS)C(=O)CCC
product: C=C=C(O)CCC.O=CS
barrier: 75.2 ± 2.1 kcal/mol
reaction energy: 28.0 ± 0.7 kcal/mol

reactant: C=C=NNC1CC(OC)=C1C
product: CC#N.COC1=C(C)C(=N)C1
barrier: 32.3 ± 0.9 kcal/mol
reaction energy: -38.9 ± 0.8 kcal/mol